Isomers by computed energy, eV (gas phase, electronic energies; best shapes found)

isomer,energy
N#CC[C@H]1CC[C@H](OC(F)(F)F)C1,0.00
N=C1C[C@H]2CC[C@H](OC(F)(F)F)[C@@H]12,0.85 ± 0.04
N=C=C[C@H]1CC[C@H](OC(F)(F)F)C1,1.20 ± 0.04
FC(F)(F)O[C@@H]1C[C@H]2C[C]N[C@H]2C1,1.62 ± 0.04

isomer,energy
C=C(C#N)P(C)CO,0.00
C=C(C=N)P(C)C=O,0.33 ± 0.02
COC/C(C#N)=P\C,0.56 ± 0.02
CP1COCC1=C=N,0.59 ± 0.02
CP1COCC12C=N2,1.48 ± 0.02
C=PCOCC#CN,2.40 ± 0.02

isomer,energy
F[C@H]1CCCO[C@@H]1F,0.00
F[C@H]1CCO[C@H](F)C1,0.01 ± 0.02
O=CCC(F)CCF,0.41 ± 0.02
C=C[C@H](F)C[C@H](O)F,0.46 ± 0.02
OCCC(F)/C=C/F,0.96 ± 0.02

isomer,energy
C=NC1(Cl)CNCCS1,0.00
NC/C(Cl)=N\CCC=S,0.57 ± 0.03
C=CSC(Cl)(CN)N=C,0.68 ± 0.03

isomer,energy
C=C1COC(F)C1=O,0.00
C=C(CF)C(=O)C=O,0.32 ± 0.02
O=CC1=C(CF)CO1,1.36 ± 0.02

isomer,energy
CC(O)C(=O)N(C)O,0.00
C/C(O)=C(\O)N(C)O,0.87 ± 0.02
C[C@H](O)[C@@]1(O)ON1C,0.93 ± 0.02
CC(O)C(=O)[NH+](C)[O-],1.04 ± 0.02
C[C@H]1O[C@]1(O)N(C)O,1.23 ± 0.02

isomer,energy
O=C1CC(F)=C(S)C1=O,0.00
O=C1C(=S)C(F)C=C1O,0.36 ± 0.03
O=C=CC(F)C(S)=C=O,1.16 ± 0.03
O=C(C=S)C(=O)/C=C\F,1.27 ± 0.03
O=C1C(=O)[C@@]2(S)[C@@H](F)[C@@H]12,1.51 ± 0.03

isomer,energy
C#CC1=C(SC)CC1,0.00
C=C=C=C(C=C)SC,0.06 ± 0.02
C=C=C1CC=C1SC,0.16 ± 0.02
C=CC1=C(SC)C=C1,0.84 ± 0.02

isomer,energy
C/C=C/C(C)C(=O)OC,0.00
CC/C=C/CC(=O)OC,0.05 ± 0.02
C/C=C/[C@H]1C[C@]1(O)OC,1.55 ± 0.02

isomer,energy
C/C=C(\NC(=O)O)C(=O)OC,0.00
C/C=C(\N=C(O)O)C(=O)OC,0.55 ± 0.03
CO[C@]1(O)/C(=N/C(=O)O)[C@H]1C,2.49 ± 0.03